Computed reactions and their energies (electronic energies, gas phase; products apart; ±0.9 kcal/mol)

C=CC(S/C=C/NC(C)=O)S([CH3:1])=[O:2]>>C=CC(S/C=C/NC(C)=O)[S+]([CH2-:1])[OH:2]
broken C1–H3; formed O2–H3
ΔE = 31.1 kcal/mol

C=C[CH:1](S(C)=[O:4])[S:2]/C=[CH:3]/NC(C)=O>>C=C[CH-:1][S+](C)[O:4][CH:3](C=[S:2])NC(C)=O
broken C1–S2; formed C3–O4
ΔE = 26.2 kcal/mol

C=CC(S/C=C/[NH:1][C:2](=O)[CH3:3])S(C)=O>>C=CC(S/C=C/[N:1]=[C:2]=O)S(C)=O.[CH4:3]
broken N1–H4, C2–C3; formed C3–H4
ΔE = 18.0 kcal/mol